Computed reactions and barriers (electronic energies, gas phase; products apart)

reactant: Cc1ccc([C:1](CBr)([OH:2])[O:3]C)cc1
product: C[OH:3].Cc1ccc([C:1](CBr)=[O:2])cc1
bonds: broken C1–O3, O2–H4; formed O3–H4
barrier: 46.6 ± 0.9 kcal/mol
reaction energy: 12.3 ± 0.9 kcal/mol

reactant: Cc1ccc([C:1](O)(CBr)[O:2][CH3:3])[cH:4]c1
product: CC1=C[CH2:4]/C(=[C:1](/O)CBr)C=C1.[O:2]=[CH2:3]
bonds: broken C1–O2, C3–H5; formed C4–H5
barrier: 67.2 ± 0.9 kcal/mol
reaction energy: 46.5 ± 0.9 kcal/mol

reactant: CO[C:1](CBr)([OH:2])[c:3]1ccc(C)cc1
product: CO[C:1](CBr)=[O:2].Cc1cc[cH:3]cc1
bonds: broken C1–C3, O2–H4; formed C3–H4
barrier: 79.7 ± 0.9 kcal/mol
reaction energy: 3.8 ± 0.9 kcal/mol

reactant: C[O:3][C:1](CN)(CC1CC1)[OH:2]
product: C[OH:3].NC[C:1](CC1CC1)=[O:2]
bonds: broken C1–O3, O2–H4; formed O3–H4
barrier: 47.2 ± 0.7 kcal/mol
reaction energy: 14.0 ± 0.7 kcal/mol

reactant: COC(O)(CN)C[CH:1]1[CH2:2][CH2:3]1
product: COC(O)(CN)C[C:1](=[CH2:2])[CH3:3]
bonds: broken C1–H4, C2–C3; formed C3–H4
barrier: 77.1 ± 2.1 kcal/mol
reaction energy: -9.2 ± 0.7 kcal/mol

reactant: COC(O)(CN)[CH2:1][CH:2]1C[CH2:3]1
product: COC(O)(CN)/[CH:1]=[CH:2]/C[CH3:3]
bonds: broken C1–H4, C2–C3; formed C3–H4
barrier: 82.1 ± 0.7 kcal/mol
reaction energy: -3.3 ± 0.7 kcal/mol

reactant: CO[C:1](CN)([OH:2])[CH2:3]C1CC1
product: C1CC1[CH3:3].CO[C:1](CN)=[O:2]
bonds: broken C1–C3, O2–H4; formed C3–H4
barrier: 82.6 ± 0.7 kcal/mol
reaction energy: 0.4 ± 0.7 kcal/mol

reactant: C[Si](C)(C)[C:1](C)([OH:2])[O:3]C
product: C[OH:3].C[Si](C)(C)[C:1](C)=[O:2]
bonds: broken C1–O3, O2–H4; formed O3–H4
barrier: 42.6 ± 0.6 kcal/mol
reaction energy: 11.4 ± 0.6 kcal/mol

reactant: C[C:1](O)([O:2]C)[Si:3](C)(C)[CH3:4]
product: C[C:1](O)([Si:3](C)(C)[O:2]C)[CH3:4]
bonds: broken C1–O2, Si3–C4; formed C1–C4, O2–Si3
barrier: 49.6 ± 0.6 kcal/mol
reaction energy: -26.1 ± 0.6 kcal/mol

reactant: CO[C:1]([Si](C)(C)C)([OH:2])[CH3:3]
product: CO[C:1]([Si](C)(C)C)=[CH2:3].[OH2:2]
bonds: broken C1–O2, C3–H4; formed O2–H4
barrier: 58.1 ± 0.6 kcal/mol
reaction energy: 12.1 ± 0.6 kcal/mol

reactant: C[Si](C)(C)[C:1](O)([O:2]C)[CH3:3]
product: C[OH:2].C[Si](C)(C)[C:1](O)=[CH2:3]
bonds: broken C1–O2, C3–H4; formed O2–H4
barrier: 59.6 ± 0.6 kcal/mol
reaction energy: 16.9 ± 0.6 kcal/mol

reactant: C[C:1](O)(O[CH3:2])[Si:3](C)(C)C
product: C/[C:1](O)=[O+]\[CH2-:2].C[SiH:3](C)C
bonds: broken C1–Si3, C2–H4; formed Si3–H4
barrier: 76.3 ± 0.6 kcal/mol
reaction energy: 75.6 ± 0.6 kcal/mol

reactant: CO[C:1](CC#N)([OH:2])[NH:3]C(C)=[O:4]
product: CC(=[NH:3])[OH:4].CO[C:1](CC#N)=[O:2]
bonds: broken C1–N3, O2–H5; formed O4–H5
barrier: 16.9 ± 0.8 kcal/mol
reaction energy: 14.0 ± 0.8 kcal/mol

reactant: CO[C:1](O)([CH2:2]C#N)[NH:3]C(C)=[O:4]
product: CC(=[NH:3])[OH:4].CO/[C:1](O)=[CH:2]\C#N
bonds: broken C1–N3, C2–H5; formed O4–H5
barrier: 54.6 ± 0.8 kcal/mol
reaction energy: 32.4 ± 0.8 kcal/mol

reactant: CO[C:1](NC(C)=O)([OH:2])[CH2:3]C#[N:4]
product: C(=[CH2:3])=[NH:4].CO[C:1](NC(C)=O)=[O:2]
bonds: broken C1–C3, O2–H5; formed N4–H5
barrier: 55.5 ± 0.8 kcal/mol
reaction energy: 23.1 ± 0.8 kcal/mol

reactant: CO[C:1](O)([CH2:2]C#[N:4])[NH:3]C(C)=O
product: C(=[CH2:2])=[NH:4].CO/[C:1](O)=[N:3]/C(C)=O
bonds: broken C1–C2, N3–H5; formed N4–H5
barrier: 61.3 ± 0.8 kcal/mol
reaction energy: 35.0 ± 0.8 kcal/mol

reactant: CO[C:1](O)([CH2:2]C#N)[NH:3]C(C)=O
product: CC(=O)[NH2:3].CO/[C:1](O)=[CH:2]/C#N
bonds: broken C1–N3, C2–H4; formed N3–H4
barrier: 64.4 ± 0.8 kcal/mol
reaction energy: 20.3 ± 0.8 kcal/mol

reactant: CO[C:1](CCl)([OH:2])[SH:3]
product: CO[C:1](CCl)=[O:2].[SH2:3]
bonds: broken C1–S3, O2–H4; formed S3–H4
barrier: 33.3 ± 0.5 kcal/mol
reaction energy: -2.7 ± 0.5 kcal/mol

reactant: C[O:2][C:1](O)(CCl)[SH:3]
product: C[OH:2].O[C:1](CCl)=[S:3]
bonds: broken C1–O2, S3–H4; formed O2–H4
barrier: 36.4 ± 0.5 kcal/mol
reaction energy: 10.0 ± 0.5 kcal/mol

reactant: CO[C:1](CCl)([OH:2])[SH:3]
product: CO[C:1](CCl)=[S:3].[OH2:2]
bonds: broken C1–O2, S3–H4; formed O2–H4
barrier: 39.2 ± 0.5 kcal/mol
reaction energy: 4.7 ± 0.5 kcal/mol

reactant: C[O:3][C:1](S)(CCl)[OH:2]
product: C[OH:3].S[C:1](CCl)=[O:2]
bonds: broken C1–O3, O2–H4; formed O3–H4
barrier: 41.5 ± 0.5 kcal/mol
reaction energy: 7.1 ± 0.5 kcal/mol

reactant: CO[C:1](S)([OH:2])[CH2:3][Cl:4]
product: CO[C:1](S)([CH2:3][OH:2])[Cl:4]
bonds: broken C1–O2, C3–Cl4; formed C1–Cl4, O2–C3
barrier: 58.5 ± 0.5 kcal/mol
reaction energy: 6.9 ± 0.5 kcal/mol

reactant: CN(C)[C:1](CP(C)C)([OH:2])[O:3]C
product: CN(C)[C:1](CP(C)C)=[O:2].C[OH:3]
bonds: broken C1–O3, O2–H4; formed O3–H4
barrier: 36.3 ± 0.8 kcal/mol
reaction energy: -1.7 ± 0.8 kcal/mol

reactant: CO[C:1](CP(C)C)([OH:2])[N:3](C)C
product: CO[C:1](CP(C)C)=[O:2].C[NH:3]C
bonds: broken C1–N3, O2–H4; formed N3–H4
barrier: 39.3 ± 0.8 kcal/mol
reaction energy: -0.3 ± 0.8 kcal/mol